Computed reactions and their energies (electronic energies, gas phase; reactants and products apart; closed-shell steps only; ±3 kJ/mol)

Reactant: C=C1NNCC1(C)O
Product: CC1(O)CNCC1=N
Reaction energy: -91 kJ/mol

Reactant: C=C1NNCC1(C)O
Product: CC1=NNCC1(C)O
Reaction energy: -60 kJ/mol

Reactant: C=C1NNCC1(C)O
Product: C=C1CNNC1=C.O
Reaction energy: 79 kJ/mol

Reactant: C=C1NNCC1(C)O
Product: C=C1NNC=C1C.O
Reaction energy: 25 kJ/mol

Reactant: C=C1NNCC1(C)O
Product: C[C@@]12C[C@]1(O)CNN2
Reaction energy: 63 kJ/mol

Reactant: C=C1NNCC1(C)O
Product: C[C@@]1(O)CN2N[C@]21C
Reaction energy: 95 kJ/mol

Reactant: C=C1NNCC1(C)O
Product: C=NNC(=C)C(C)O
Reaction energy: 42 kJ/mol

* * *

Reactant: CC(C)OC#CN
Product: C=CC.NC=C=O
Reaction energy: -33 kJ/mol

Reactant: CC(C)OC#CN
Product: CC(C)=[O+]/[C-]=C/N
Reaction energy: 128 kJ/mol

Reactant: CC(C)OC#CN
Product: CC(C)O[C]C=N
Reaction energy: 61 kJ/mol

* * *

Reactant: CC/C=N\C(C)C(C)=O
Product: CC[C@@H]1N=C(C)[C@@H](C)O1
Reaction energy: -43 kJ/mol

* * *

Reactant: CC1=C(ON)CCC1
Product: C=C1CCCC1ON
Reaction energy: 17 kJ/mol

* * *

Reactant: CC1=CSCOC1
Product: C=C(C)C=S.C=O
Reaction energy: 105 kJ/mol

Reactant: CC1=CSCOC1
Product: CC1=C[SH+]CO[CH-]1
Reaction energy: 212 kJ/mol

* * *

Reactant: CC(Cl)(NS)C(Cl)=C=O
Product: Cc1[nH]sc(=O)c1Cl.Cl
Reaction energy: -109 kJ/mol

Reactant: CC(Cl)(NS)C(Cl)=C=O
Product: C/C(NS)=C(\Cl)C(=O)Cl
Reaction energy: -85 kJ/mol

Reactant: CC(Cl)(NS)C(Cl)=C=O
Product: C[C@@]1(Cl)NSC(=O)[C@H]1Cl
Reaction energy: -130 kJ/mol

Reactant: CC(Cl)(NS)C(Cl)=C=O
Product: CC1(Cl)NSC(O)=C1Cl
Reaction energy: -69 kJ/mol

Reactant: CC(Cl)(NS)C(Cl)=C=O
Product: C/C(Cl)=N/S.OC#CCl
Reaction energy: 197 kJ/mol

Reactant: CC(Cl)(NS)C(Cl)=C=O
Product: C[C@@]1(Cl)[C@@H](Cl)C(=O)N1S
Reaction energy: -90 kJ/mol

Reactant: CC(Cl)(NS)C(Cl)=C=O
Product: CC(=O)/C(Cl)=C(\Cl)NS
Reaction energy: -27 kJ/mol

* * *

Reactant: C=C(CC(C)(C)O)ONCC
Product: CC(=O)CC(C)(C)O.CC=N
Reaction energy: -163 kJ/mol

Reactant: C=C(CC(C)(C)O)ONCC
Product: C=C(C=C(C)C)ONCC.O
Reaction energy: 48 kJ/mol

Reactant: C=C(CC(C)(C)O)ONCC
Product: C=C(C)CC(=C)ONCC.O
Reaction energy: 54 kJ/mol

Reactant: C=C(CC(C)(C)O)ONCC
Product: CCNOC1COC(C)(C)C1
Reaction energy: -35 kJ/mol

* * *

Reactant: C=COC(C)C.C=NC(=O)CC
Product: CC/C(O)=N/C/C=C\OC(C)C
Reaction energy: -89 kJ/mol

Reactant: C=COC(C)C.C=NC(=O)CC
Product: CC/C(O)=N/[C@@H]1C[C@@H]1OC(C)C
Reaction energy: -38 kJ/mol

Reactant: C=COC(C)C.C=NC(=O)CC
Product: C=C(CNC(=O)CC)OC(C)C
Reaction energy: -149 kJ/mol